Isomers, calculated energies in kcal/mol (gas phase, electronic energies; best shapes found; from a machine-learned potential, ±0.6 kcal/mol)

C[C@@]1(C#N)CC[C@H](O)C1  0.0
CCC(C)(C#N)CC=O  7.9
CCC(C)(C#N)/C=C/O  14.7
CC[C@@]1(C)C(=N)[C@H]1C=O  42.7